Isomers by computed energy, kJ/mol (gas phase, no zero-point energy; best shapes found; from a machine-learned potential)

isomer,energy
CC1=C(N)C(=O)CCC1(O)S,0
C=C1C(N)=C(O)CCC1(O)S,51 ± 3
C=C(C(O)=S)/C(N)=C(/O)CC,82 ± 3
C=C1[C@@]2(S)CC[C@@H](O)[C@]1(N)O2,143 ± 3

isomer,energy
C=C(C=C=C=NN)CS,0
NN=C=C1C=C(CS)C1,8 ± 3
C=C(CS)CC#CN=N,34 ± 3
C=C(C[S-])CC#CN=[NH2+],157 ± 9

isomer,energy
NC(=O)C1CC(S)=CS1,0
NC(=O)C1CC(=S)CS1,2 ± 3
NC(=O)C1C=C(S)CS1,5 ± 3
N=C(O)C1CC(=S)CS1,52 ± 3
N/C(O)=C1/CC(=S)CS1,94 ± 3

isomer,energy
C#C[Si@@H]1CC[C@H](C)C1,0
CC1CC[Si]2(C=C2)C1,33 ± 2
C#C/[SiH]=C\CC(C)C,179 ± 2